Calculated start, saddle point and product (gas phase, electronic energies; ±0.5 kcal/mol)

O=C(CCF)O[O-] → [O-]/C(=C/CF)OO ([1,4] hydrogen shift)

Reactant (Å):
C 0.52 0.21 0.43
C -0.34 -0.96 0.83
O -0.80 -1.09 1.96
O -0.57 -1.87 -0.09
O 0.12 -1.62 -1.37
C -0.15 1.12 -0.56
F -1.13 1.90 0.07
H 0.78 0.76 1.34
H 1.41 -0.19 -0.05
H 0.56 1.82 -1.00
H -0.63 0.53 -1.34

Transition state (Å), 16 kcal/mol above it:
C 0.49 0.24 0.42
C -0.35 -0.89 0.88
O -0.87 -1.10 1.96
O -0.44 -1.88 -0.06
O 0.50 -1.62 -1.15
C -0.17 1.20 -0.48
F -1.21 1.98 0.13
H 1.00 0.71 1.26
H 0.95 -0.66 -0.56
H 0.53 1.94 -0.86
H -0.65 0.69 -1.31

Product (Å), at 10 kcal/mol:
C 0.36 0.36 0.61
C -0.28 -0.84 0.98
O -0.55 -1.29 2.08
O -0.61 -1.75 -0.07
O 0.30 -1.60 -1.22
C -0.09 1.20 -0.50
F -1.25 2.03 -0.17
H 0.76 0.89 1.47
H 0.91 -0.95 -0.81
H 0.65 1.94 -0.80
H -0.43 0.63 -1.36

Bond lengths, start to saddle to product (Å; atoms in order): C1–H9 1.09, 1.41, 2.01; O5–H9 2.33, 1.22, 0.99


CC[C@H](CBr)[C@H]1NCN1OC → C=NOC.CCC(C=N)CBr (retro-[2+2] cycloaddition)

Reactant (Å):
C 0.08 -2.37 0.07
C -1.04 -1.34 0.20
C -1.00 -0.20 -0.83
C -1.16 -0.75 -2.24
Br -1.79 0.60 -3.50
C 0.26 0.62 -0.66
N 0.36 1.96 -1.30
C 0.99 2.41 -0.05
N 0.44 1.24 0.67
O 1.42 0.55 1.44
C 1.03 0.58 2.80
H 0.08 -2.85 -0.91
H 1.05 -1.92 0.23
H -0.05 -3.15 0.82
H -1.02 -0.89 1.19
H -2.01 -1.84 0.10
H -1.85 0.46 -0.62
H -1.91 -1.53 -2.27
H -0.23 -1.12 -2.65
H 1.15 0.04 -0.93
H -0.57 2.35 -1.38
H 2.08 2.35 -0.12
H 0.68 3.38 0.33
H 0.06 0.09 2.94
H 1.80 0.03 3.34
H 0.97 1.60 3.18

Transition state (Å), 47 kcal/mol above it:
C -0.38 -2.58 -0.11
C -1.48 -1.54 0.11
C -1.33 -0.27 -0.73
C -1.24 -0.64 -2.21
Br -1.78 0.81 -3.41
C -0.18 0.54 -0.22
N 0.26 1.63 -0.91
C 0.90 2.60 -0.05
N 0.92 2.07 1.31
O 1.97 1.14 1.32
C 2.04 0.61 2.63
H -0.41 -2.97 -1.13
H 0.61 -2.15 0.05
H -0.50 -3.42 0.57
H -1.50 -1.24 1.16
H -2.45 -1.99 -0.10
H -2.25 0.32 -0.61
H -1.92 -1.45 -2.44
H -0.23 -0.91 -2.51
H 0.53 0.06 0.44
H -0.20 1.93 -1.75
H 1.92 2.84 -0.37
H 0.30 3.51 -0.04
H 1.12 0.07 2.87
H 2.89 -0.07 2.64
H 2.19 1.41 3.35

Product (Å), at -3 kcal/mol:
C 0.67 -1.83 -0.32
C -0.80 -1.48 -0.13
C -1.33 -0.43 -1.13
C -1.25 -0.95 -2.55
Br -2.28 0.16 -3.78
C -0.60 0.87 -0.89
N 0.13 1.54 -1.69
C 1.17 2.96 1.15
N 0.96 2.22 2.18
O 1.21 0.88 1.88
C 0.94 0.11 3.04
H 0.86 -2.24 -1.31
H 1.30 -0.95 -0.19
H 0.98 -2.58 0.41
H -0.95 -1.08 0.88
H -1.42 -2.38 -0.21
H -2.38 -0.25 -0.89
H -1.69 -1.94 -2.62
H -0.24 -0.97 -2.94
H -0.69 1.24 0.13
H 0.14 1.13 -2.62
H 1.47 2.56 0.19
H 0.99 4.01 1.29
H -0.11 0.23 3.34
H 1.13 -0.92 2.76
H 1.59 0.40 3.86

Changing bonds at start, saddle and product (Å; atoms numbered as listed): C6–N9 1.48, 2.43, 3.70; N7–C8 1.48, 1.44, 3.34


BCN=C=C(C)F → C/C(F)=C/N1BC1

Reactant (Å):
B 0.53 -2.09 0.79
C 1.26 -0.92 1.53
N 1.46 -0.07 0.33
C 0.56 0.70 -0.02
C -0.33 1.55 -0.48
C -1.43 1.25 -1.43
F -0.27 2.84 -0.06
H -0.66 -2.08 0.72
H 1.15 -2.91 0.20
H 2.24 -1.16 1.92
H 0.66 -0.40 2.28
H -2.40 1.44 -0.97
H -1.34 1.88 -2.32
H -1.38 0.21 -1.73

Transition state (Å), 9 kcal/mol above it:
B 0.93 -1.31 0.34
C 1.49 -0.70 1.70
N 1.64 0.14 0.52
C 0.43 0.32 0.02
C -0.47 1.12 -0.53
C -1.75 0.75 -1.18
F -0.23 2.45 -0.51
H -0.29 -0.99 0.40
H 1.30 -2.09 -0.47
H 2.44 -1.04 2.08
H 0.78 -0.36 2.45
H -2.58 1.26 -0.71
H -1.73 1.03 -2.23
H -1.91 -0.33 -1.12

Product (Å), at -33 kcal/mol:
B 1.97 -1.24 0.55
C 1.09 -1.58 1.79
N 0.73 -0.73 0.64
C -0.38 0.02 0.29
C -0.43 0.77 -0.81
C -1.55 1.61 -1.29
F 0.65 0.79 -1.62
H -1.23 -0.01 0.96
H 2.95 -1.28 -0.11
H 1.22 -1.06 2.74
H 0.55 -2.52 1.87
H -1.24 2.65 -1.36
H -1.87 1.29 -2.28
H -2.39 1.54 -0.60

Bond lengths, start to saddle to product (Å; atoms in order): B1–H8 1.19, 1.26, 3.45; B1–N3 2.28, 1.62, 1.35; C4–H8 3.13, 1.54, 1.08